Computed reactions and their energies (gas phase, no zero-point energy; reactants and products apart; closed-shell steps only; machine-learned potential)

reactant: F[C:1]12[CH2:2]N=C[N:3]1[NH:4]2
product: F[C:1](/[N:3]=C\N=[CH2:2])=[NH:4]
bonds: broken C1–C2, N3–N4
reaction energy: -94 ± 2 kJ/mol

reactant: FC12[CH2:1]N=C[N:2]1[NH:3]2
product: FC1([NH2:3])[CH:1]=NC=[N:2]1
bonds: broken C1–H4, N2–N3; formed N3–H4
reaction energy: -151 ± 2 kJ/mol

reactant: F[C:1]12C[N:2]=C[N:3]1[NH:4]2
product: F[C:1]1=[N:4][N:3]=C[NH:2]C1
bonds: broken C1–N3, N4–H5; formed N2–H5
reaction energy: -76 ± 2 kJ/mol

reactant: C=C1O[C:4](Cl)=[CH:3]1.O=C/[CH:1]=C1\C[NH:2]1
product: C=C1O[C@:4](Cl)([C@H:1](C=O)C2=[N:2]C2)[CH2:3]1
bonds: broken N2–H5; formed C1–C4, H5–C3
reaction energy: -141 ± 4 kJ/mol

reactant: ClC1=C[C:4](=[CH2:3])O1.O=C/[CH:1]=C1/N[CH2:2]1
product: O=C[C@@H:1](C1=[CH:2]N1)[C@:4]1([CH3:3])C=C(Cl)O1
bonds: broken C2–H5; formed C1–C4, H5–C3
reaction energy: +25 ± 4 kJ/mol

reactant: C[C:1]1([CH3:2])CC(=O)CC(=[O:3])[O:4]1
product: C[C:1](CC(=O)CC([OH:3])=[O:4])=[CH2:2]
bonds: broken C1–O4, C2–H5; formed O3–H5
reaction energy: +41 ± 2 kJ/mol

reactant: CC1(C)CC(=[O:1])[CH2:2]C(=O)O1
product: CC1(C)CC([OH:1])=[CH:2]C(=O)O1
bonds: broken C2–H3; formed O1–H3
reaction energy: +12 ± 2 kJ/mol

reactant: CC1(C)CC(=O)[CH2:1][C:2](=O)[O:3]1
product: CC(C)(CC(=O)[CH:1]=[C:2]=O)[OH:3]
bonds: broken C1–H4, C2–O3; formed O3–H4
reaction energy: +90 ± 2 kJ/mol

reactant: C[C:1]1(C)[CH2:2]C(=O)CC(=[O:3])[O:4]1
product: C[C:1](C)=[CH:2]C(=O)CC([OH:3])=[O:4]
bonds: broken C1–O4, C2–H5; formed O3–H5
reaction energy: +29 ± 2 kJ/mol

reactant: CC1(C)OC(=O)CC(=[O:2])[CH2:1]1
product: CC1(C)OC(=O)CC([OH:2])=[CH:1]1
bonds: broken C1–H3; formed O2–H3
reaction energy: +38 ± 2 kJ/mol

reactant: CC1(C)OC(=[O:4])[CH2:3][C:2](=O)[CH2:1]1
product: CC(C)(OC(=[CH2:3])[OH:4])[CH:1]=[C:2]=O
bonds: broken C1–H5, C2–C3; formed O4–H5
reaction energy: +197 ± 2 kJ/mol

reactant: CCc1cc([NH:2]C(C)=O)[n:1]o1
product: CCc1c/c(=[N:2]\C(C)=O)[nH:1]o1
bonds: broken N2–H3; formed N1–H3
reaction energy: +86 ± 3 kJ/mol

reactant: CCc1cc([NH:1][C:2](=O)[CH3:3])no1
product: CCc1cc([N:1]=[C:2]=O)no1.[CH4:3]
bonds: broken N1–H4, C2–C3; formed C3–H4
reaction energy: +74 ± 3 kJ/mol

reactant: CCc1[cH:1]c([NH:4]C(C)=[O:5])[n:3][o:2]1
product: CCC([CH2:1]c1[n:3][o:5]c(C)[n:4]1)=[O:2]
bonds: broken O2–N3, N4–H6; formed C1–H6, N3–O5
reaction energy: +13 ± 3 kJ/mol

reactant: C1=C(C([CH3:1])=[O:2])S1.CN(C)C[CH:3]=[S:4]
product: CN(C)C[CH2:3][S:4][O:2]C(C1=CS1)=[CH2:1]
bonds: broken C1–H5; formed O2–S4, H5–C3
reaction energy: +10 ± 4 kJ/mol

reactant: CC[CH:1](/C=[N:2]/C)[CH2:3][OH:4]
product: CC/[CH:1]=C/[NH:2]C.[CH2:3]=[O:4]
bonds: broken C1–C3, O4–H5; formed N2–H5
reaction energy: +102 ± 2 kJ/mol

reactant: CC[CH:1](/C=[N:2]/C)C[OH:3]
product: CC/[C:1](=C/[NH:2]C)C[OH:3]
bonds: broken C1–H4, O3–H5; formed N2–H5, O3–H4
reaction energy: +19 ± 2 kJ/mol

reactant: C/[N:4]=C/[CH:3](CO)[CH2:2][CH3:1]
product: C[NH:4]/C=[CH:3]/CO.[CH2:1]=[CH2:2]
bonds: broken C1–H5, C2–C3; formed N4–H5
reaction energy: +127 ± 2 kJ/mol